Calculated reactions, lowest barriers found (gas phase, electronic energies; products apart; ±0.5 kcal/mol)

**FC1CN=NCS1**

| product | barrier (kcal/mol) | reaction energy (kcal/mol) | kind |
|---|---|---|---|
| C=NN=C.FC=S | 51.2 | 27.1 | retro-[4+2] cycloaddition |
| FC1C[N-][NH+]=CS1 | 58.1 | 10.3 | [1,2] hydrogen shift |
| FC1C=NN=CS1.[H][H] | 58.7 | 23.8 | loss of hydrogen |
| C=NNCC(F)=S | 67.2 | 5.1 |  |
| C=N/N=C\C(F)S | 67.4 | 7.2 |  |